Calculated reaction energies (gas phase, no zero-point energy; reactants and products apart; from a machine-learned potential, ±0.6 kcal/mol)

BO.CC#CC1CS1

| product | reaction energy (kcal/mol) | kind |
|---|---|---|
| C/C=C(/BO)C1CS1 | -47.6 | addition |
| B=O.CC#CC1CS1.[H][H] | 14.3 | loss of hydrogen |